Computed reactions and barriers (electronic energies, gas phase; reactants and products apart; closed-shell steps only)

C[N:1]1[CH2:2][CH:3](C(=N)F)N=C[NH:4]1 → C[N:1]=[CH2:2].N=C(F)/[CH:3]=N\C=[NH:4] (retro-[4+2] cycloaddition): broken N1–N4, C2–C3; barrier 211 ± 3 kJ/mol; reaction energy 97 ± 3 kJ/mol

C[N:1]1CC(C(=N)F)N=C[NH:2]1 → C[NH+:1]1CC(C(=N)F)N=C[N-:2]1 ([1,2] hydrogen shift): broken N2–H3; formed N1–H3; barrier 217 ± 3 kJ/mol; reaction energy 68 ± 3 kJ/mol

N=C(F)C1C[N:2]([CH3:1])[NH:4]C=[N:3]1 → N=C(F)C(C[N:2]=[CH2:1])[NH:3]C=[NH:4] (rearrangement): broken C1–H5, N2–N4; formed N3–H5; barrier 224 ± 3 kJ/mol; reaction energy -47 ± 3 kJ/mol

C[N:1]1C[CH:2](C(=N)F)N=CN1 → C[NH+:1]1C/[C:2](=C(\[NH-])F)N=CN1 (hydrogen shift): broken C2–H3; formed N1–H3; barrier 279 ± 3 kJ/mol; reaction energy 191 ± 3 kJ/mol

CC/[C:1](C[C:2](SBr)=[S:3])=N\[CH2:4]N → CC[C@@:1]1(/N=[CH:4]/N)C[C@:2]1(SBr)[SH:3] (rearrangement): broken C4–H5; formed C1–C2, S3–H5; barrier 191 ± 3 kJ/mol; reaction energy 20 ± 3 kJ/mol

CC/C([CH2:1]C(=S)SBr)=[N:2]\CN → CC/C(=[CH:1]/C(=S)SBr)[NH:2]CN ([1,3] hydrogen shift): broken C1–H3; formed N2–H3; barrier 193 ± 3 kJ/mol; reaction energy -54 ± 3 kJ/mol

C[CH2:1]/C(C[C:2](SBr)=[S:3])=[N:4]\CN → C/[CH:1]=C1\C[CH:2](SBr)[S:3][N:4]1CN (rearrangement): broken C1–H5; formed C2–H5, S3–N4; barrier 277 ± 9 kJ/mol; reaction energy 27 ± 3 kJ/mol

CC/[C:1]([CH2:2]C(SBr)=[S:3])=[N:4]\CN → CC[CH:1]1[CH:2]=C(SBr)[S:3][N:4]1CN (rearrangement): broken C2–H5; formed C1–H5, S3–N4; barrier 304 ± 9 kJ/mol; reaction energy 26 ± 3 kJ/mol

C[Si@H](O)[C@@H:4](O)[CH2:3][O:2]C#[CH:1] → C(=[CH2:1])=[O:2].C[SiH](O)[C:4](O)=[CH2:3] (loss of ketene): broken O2–C3, C4–H5; formed C1–H5; barrier 126 ± 3 kJ/mol; reaction energy -95 ± 3 kJ/mol

C[Si@H:3](O)[C@@H](O)CO[C:2]#[CH:1] → C[Si@:3]1(O)[C@@H](O)CO[CH:2]=[CH:1]1 (rearrangement): broken Si3–H4; formed C1–Si3, C2–H4; barrier 194 ± 3 kJ/mol; reaction energy -221 ± 3 kJ/mol

C[Si@H](O)[C@H](COC#[CH:1])[OH:2] → C[Si@H](O)[C@@H]1CO[C][CH2:1][O:2]1 (rearrangement): broken O2–H3; formed C1–O2, C1–H3; barrier 273 ± 3 kJ/mol; reaction energy 54 ± 3 kJ/mol

CC(CC([PH2:1])=[S:2])SN → CC(CC(=[PH:1])[SH:2])SN ([1,3] hydrogen shift): broken P1–H3; formed S2–H3; barrier 160 ± 2 kJ/mol; reaction energy 2 ± 2 kJ/mol

CC(C[C:1]([PH2:2])=[S:3])SN → C[C@@H](C[C@@H:1]1[PH:2][S:3]1)SN (rearrangement): broken P2–H4; formed C1–H4, P2–S3; barrier 169 ± 9 kJ/mol; reaction energy -64 ± 2 kJ/mol

NS[CH:2]([CH3:1])[CH2:3]C(P)=[S:4] → NS[CH:2]=[CH2:1].PC(=[CH2:3])[SH:4] (fragmentation): broken C1–H5, C2–C3; formed S4–H5; barrier 198 ± 3 kJ/mol; reaction energy 118 ± 2 kJ/mol

CC(SN)[CH2:1]C(P)=[S:2] → CC(SN)/[CH:1]=C(\P)[SH:2] ([1,3] hydrogen shift): broken C1–H3; formed S2–H3; barrier 243 ± 2 kJ/mol; reaction energy 15 ± 2 kJ/mol

C[CH:1](CC(P)=S)[S:2][NH2:3] → C[C:1](CC(P)=S)=[S:2].[NH3:3] (loss of ammonia): broken C1–H4, S2–N3; formed N3–H4; barrier 249 ± 2 kJ/mol; reaction energy 32 ± 2 kJ/mol

C1=C[CH2:2]C(=[O:1])C1.N[C:4](N)=[CH2:3] → N[C:4](N)([O:1]C1=[CH:2]C=CC1)[CH3:3] (addition): broken C2–H5; formed O1–C4, H5–C3; barrier 105 ± 3 kJ/mol; reaction energy -35 ± 3 kJ/mol

NC(=[CH2:3])[NH2:4].O=C1C[CH:1]=[CH:2]C1 → NC([CH2:3][CH:1]1CC(=O)C[CH2:2]1)=[NH:4] (addition): broken N4–H5; formed C1–C3, C2–H5; barrier 117 ± 3 kJ/mol; reaction energy -131 ± 3 kJ/mol

C1=CC[C:2](=[O:1])C1.C=C(N)[NH2:3] → C=C(N)[NH:3][C:2]1([OH:1])CC=CC1 (addition): broken N3–H4; formed O1–H4, C2–N3; barrier 143 ± 3 kJ/mol; reaction energy -31 ± 3 kJ/mol

N[C:4](N)=[CH2:3].O=C1C[CH:1]=C[CH2:2]1 → N[CH:4](N)[CH2:3][CH:1]1C=[CH:2]C(=O)C1 (addition): broken C2–H5; formed C1–C3, H5–C4; barrier 181 ± 3 kJ/mol; reaction energy -79 ± 3 kJ/mol

C=C(N)[NH2:3].O=C1C[CH:1]=[CH:2]C1 → C=C(N)[NH:3][CH:1]1CC(=O)C[CH2:2]1 (addition): broken N3–H4; formed C1–N3, C2–H4; barrier 255 ± 3 kJ/mol; reaction energy -76 ± 3 kJ/mol

N[C:4](N)=[CH2:3].O=[C:1]1CC=C[CH2:2]1 → N[C:4]1(N)[C:1](=O)CC=C[CH2:2][CH2:3]1 (two become one): broken C1–C2; formed C1–C4, C2–C3; barrier 324 ± 3 kJ/mol; reaction energy -76 ± 3 kJ/mol

CCCC(C)[SH:3].C[CH:1](Cl)[B:2](N)O → CCCC(C)[S:3][B:2](N)O.C[CH2:1]Cl (exchange): broken C1–B2, S3–H4; formed C1–H4, B2–S3; barrier 236 ± 4 kJ/mol; reaction energy -47 ± 4 kJ/mol

CCN[CH:1]([N:2]=N)[NH:3]C → CCN/[CH:1]=[N:3]/C.N=[NH:2] (fragmentation): broken C1–N2, N3–H4; formed N2–H4; barrier 202 ± 2 kJ/mol; reaction energy 47 ± 2 kJ/mol

CCN[CH:1](N=[NH:2])NC → CCN/[C:1](=N/[NH2:2])NC ([1,3] hydrogen shift): broken C1–H3; formed N2–H3; barrier 291 ± 2 kJ/mol; reaction energy -59 ± 2 kJ/mol

C[O:1][C:2]1([OH:3])NCCN1 → C1CN[C:2](=[O:3])N1.C[OH:1] (loss of methanol): broken O1–C2, O3–H4; formed O1–H4; barrier 125 ± 2 kJ/mol; reaction energy -34 ± 2 kJ/mol

CO[C:1]1([OH:2])NCC[NH:3]1 → CO[C:1](NCC[NH2:3])=[O:2] (rearrangement): broken C1–N3, O2–H4; formed N3–H4; barrier 150 ± 2 kJ/mol; reaction energy -74 ± 2 kJ/mol

CO[C:1]1([OH:2])NCC[NH:3]1 → CO[C:1]1=[N:3]CCN1.[OH2:2] (loss of water): broken C1–O2, N3–H4; formed O2–H4; barrier 154 ± 2 kJ/mol; reaction energy 17 ± 2 kJ/mol

CO[C:1]1(O)[NH:2]CC[NH:3]1 → CO/[C:1](O)=[N:3]\CC[NH2:2] (rearrangement): broken C1–N2, N3–H4; formed N2–H4; barrier 268 ± 2 kJ/mol; reaction energy 22 ± 2 kJ/mol

NC/C=C/[C@](N)(F)[C@@H:1]([NH2:2])[OH:3] → NC/C=C/C(N)(F)[CH:1]=[O:3].[NH3:2] (loss of ammonia): broken C1–N2, O3–H4; formed N2–H4; barrier 197 ± 3 kJ/mol; reaction energy 73 ± 3 kJ/mol

S=C=C1N=N[CH2:1][O:2]1 → [S+]#C/C(=N/N=[CH2:1])[O-:2] (ring opening): broken C1–O2; barrier 143 ± 9 kJ/mol; reaction energy 95 ± 2 kJ/mol

S=[C:1]=C1N=N[CH2:2]O1 → S=[CH:1]c1nn[cH:2]o1 ([1,5] hydrogen shift): broken C2–H3; formed C1–H3; barrier 261 ± 2 kJ/mol; reaction energy -149 ± 2 kJ/mol

CC(=S)[C:2](N)([O:1]C)[OH:3] → CC(=S)[C:2](N)=[O:3].C[OH:1] (loss of methanol): broken O1–C2, O3–H4; formed O1–H4; barrier 163 ± 2 kJ/mol; reaction energy -5 ± 2 kJ/mol

CC([C:3](N)(O)[O:2][CH3:1])=[S:4] → C/C(=[C:3](/N)O)[SH:4].[CH2:1]=[O:2] (loss of formaldehyde): broken C1–H5, O2–C3; formed S4–H5; barrier 169 ± 2 kJ/mol; reaction energy 71 ± 2 kJ/mol

CO[C:1](C(C)=S)([NH2:2])[OH:3] → CO[C:1](C(C)=S)=[O:3].[NH3:2] (loss of ammonia): broken C1–N2, O3–H4; formed N2–H4; barrier 180 ± 2 kJ/mol; reaction energy 1 ± 2 kJ/mol

CC(=S)[C:2](O)([O:1]C)[NH2:3] → CC(=S)[C:2](O)=[NH:3].C[OH:1] (loss of methanol): broken O1–C2, N3–H4; formed O1–H4; barrier 212 ± 2 kJ/mol; reaction energy 50 ± 2 kJ/mol

CO[C:1](C(C)=S)([NH2:2])[OH:3] → CO[C:1](C(C)=S)=[NH:2].[OH2:3] (loss of water): broken C1–O3, N2–H4; formed O3–H4; barrier 238 ± 2 kJ/mol; reaction energy 31 ± 2 kJ/mol

O=[C:1]([F:2])[C:3](=S)[SiH:4]1CN1 → C1N[SiH:4]1[F:2].O=[C:1]=[C:3]=S (fragmentation): broken C1–F2, C3–Si4; formed F2–Si4; barrier 110 ± 2 kJ/mol; reaction energy 58 ± 9 kJ/mol

O=C(F)C(=S)[SiH:1]1N[CH2:2]1 → O=C(F)/C([S-])=[SiH:1]/[NH+]=[CH2:2] (ring opening): broken Si1–C2; barrier 127 ± 9 kJ/mol; reaction energy 28 ± 2 kJ/mol